Calculated reactions, lowest barriers found (gas phase, electronic energies; reactants and products apart; machine-learned potential, ±4 kJ/mol)

Start: CC1(O)NC1=O.OCCC(F)Br

| product | barrier (kJ/mol) | reaction energy (kJ/mol) | kind |
|---|---|---|---|
| C[C@]1(O)N[C@@]1(O)OCC[C@@H](F)Br | 132 | -67 | addition |
| CC(=O)NC=O.OCCC(F)Br | 161 | -193 |  |